Calculated barriers (electronic energies, gas phase; closed-shell steps only)

From NC=C=C(N)C=S

| product | barrier (kcal/mol) |
|---|---|
| NC#C/C(N)=C\S | 32.5 ± 0.5 |
| N=CC1=C(N)C1S | 36.0 ± 0.5 |
| [NH-]C=C=C([NH3+])C=S | 37.6 ± 0.5 |
| [NH-]C(=C=C[NH3+])C=S | 46.1 ± 0.5 |
| N=C/C=C(/N)C=S | 50.2 ± 0.5 |
| N=C(C=S)/C=C/N | 50.4 ± 0.5 |
| C=S.N=C=C=CN | 90.0 ± 2.1 |

* * *

From O=CN(Cc1ccccc1)C[N+](=O)[O-]

| product | barrier (kcal/mol) |
|---|---|
| C=NCc1ccccc1.O=CON=O | 42.9 ± 1.0 |
| O=CN(CON=O)Cc1ccccc1 | 47.9 ± 1.0 |
| O=CN1CN(O)OC1c1ccccc1 | 62.2 ± 2.2 |

* * *

From CP/C(C)=C(\C)S

| product | barrier (kcal/mol) |
|---|---|
| CPC(C)C(C)=S | 51.7 ± 0.5 |
| C=C(PC)C(C)=S.[H][H] | 57.7 ± 0.5 |
| C.C=C(S)C(C)=P | 73.8 ± 0.5 |
| C.CC(=P)C(C)=S | 78.0 ± 0.5 |
| C=C=C(C)PC.S | 79.0 ± 0.5 |
| C.CP=C=C(C)S | 96.5 ± 2.1 |

* * *

From C#CCN(C=O)CCCO

| product | barrier (kcal/mol) |
|---|---|
| C=C=C.O=C/N=C/CCO | 55.1 ± 0.7 |
| C=C=C.O=C/N=C\CCO | 61.1 ± 0.8 |
| C=C=C.O=C=NCCCO | 65.3 ± 0.7 |
| C=C=CO/C=N\CCCO | 68.8 ± 0.7 |
| C#CCNC=O.C=CCO | 89.9 ± 0.7 |
| C#CCN=C=O.CCCO | 92.4 ± 0.7 |
| C#CCN(C=O)CC.C=O | 93.5 ± 0.7 |